Computed barriers for different R in [R]C=CCCl with dimethylborane (addition) (electronic energies, gas phase; relative to separate molecules; lowest routes found; ±0.6 kcal/mol)

R = methoxymethyl: CBC.COC/C=C/CCl → COCC(CCCl)B(C)C

barrier, kcal/mol
C=CCCl.CBC → CB(C)CCCCl: 2
CBC.CP(C)/C=C/CCl → CB(C)C(CCCl)P(C)C: 2
CBC.COC/C=C/CCl → COCC(CCCl)B(C)C: 4
CBC.O=C/C=C/CCl → CB(C)C(C=O)CCCl: 4
CBC.S/C=C/CCl → CB(C)C(S)CCCl: 9